Lowest calculated barriers found (gas phase, no zero-point energy; reactants and products apart; from a machine-learned potential)

CCCC(N)=C=CS
* CCCC([NH3+])=C=C[S-], reaction energy +30.9 ± 0.6 kcal/mol, barrier 33.9 ± 0.6 kcal/mol  ([1,5] hydrogen shift)
* CCC/C(N)=C/C=S, reaction energy -30.7 ± 0.6 kcal/mol, barrier 38.8 ± 0.6 kcal/mol  ([1,3] hydrogen shift)
* C#CC(=N)CCC.S, reaction energy +17.6 ± 0.6 kcal/mol, barrier 41.7 ± 0.6 kcal/mol  (loss of hydrogen sulfide)
* C#C/C(N)=C/CC.S, reaction energy +19.8 ± 0.6 kcal/mol, barrier 50.8 ± 0.6 kcal/mol  (loss of hydrogen sulfide)
* CCC.N=C=C=CS, reaction energy +26.6 ± 0.6 kcal/mol, barrier 104.5 ± 0.6 kcal/mol
CC(O)(C=C=O)N=O
* CC(O)(C#C[O-])[NH+]=O, reaction energy +35.0 ± 0.7 kcal/mol, barrier 50.3 ± 0.6 kcal/mol  ([1,3] hydrogen shift)
* C#CO.CC(=O)N=O, reaction energy +50.8 ± 2.1 kcal/mol, barrier 55.7 ± 0.6 kcal/mol
* C=C=O.CC(=O)N=O, reaction energy +17.2 ± 2.1 kcal/mol, barrier 61.6 ± 0.6 kcal/mol  (loss of ketene)
* C.O=C=CC(=O)N=O, reaction energy +7.8 ± 2.1 kcal/mol, barrier 89.9 ± 0.6 kcal/mol  (loss of methane)
C=C(S)/C=C/C.CNC/N=C/O
* C=C(S)/C=C/C.CNCNC=O, reaction energy -12.6 ± 0.8 kcal/mol, barrier 6.7 ± 0.8 kcal/mol